Computed reactions and their energies (gas phase, no zero-point energy; products apart; closed-shell steps only; ±3 kJ/mol)

reactant: [SiH3]C1CC(=S)C1
product: C=C=S.C=C[SiH3]
reaction energy: 103 kJ/mol

reactant: [SiH3]C1CC(=S)C1
product: [SiH3]C1C=C(S)C1
reaction energy: 21 kJ/mol

reactant: [SiH3]C1CC(=S)C1
product: [SiH3]S[C@]12C[C@H]1C2
reaction energy: 35 kJ/mol

reactant: [SiH3]C1CC(=S)C1
product: [SiH3][C@]12C[C@]1(S)C2
reaction energy: 79 kJ/mol

* * *

reactant: O/N=C/[C@]12CO[C@H](C1)OC2
product: [O-]/[NH+]=C/[C@]12CO[C@H](C1)OC2
reaction energy: 57 kJ/mol

reactant: O/N=C/[C@]12CO[C@H](C1)OC2
product: N#C[C@]12CO[C@H](C1)OC2.O
reaction energy: -126 kJ/mol

reactant: O/N=C/[C@]12CO[C@H](C1)OC2
product: OCC1(/C=N/O)C=COC1
reaction energy: 30 kJ/mol

reactant: O/N=C/[C@]12CO[C@H](C1)OC2
product: O=NC[C@]12CO[C@H](C1)OC2
reaction energy: 70 kJ/mol

reactant: O/N=C/[C@]12CO[C@H](C1)OC2
product: COC1C/C(=C/N=O)CO1
reaction energy: 97 kJ/mol